Isomers, calculated energies in kcal/mol (electronic energies, gas phase; best shapes found; machine-learned potential, ±0.6 kcal/mol)

N=C(F)C=O < FC1=CON1 < FC1[C]ON1
0.0, 71.1, 103.4

---

CN1OO[Si@H](O)[C@H]1O < CN1OOO[SiH2]C1O < CNOOO[SiH2]C=O
0.0, 90.7, 105.2

---

CSC1(C)CCON1 < CSCC1CCON1 < C=CC(C)(NO)SC
0.0, 1.6, 11.3

---

CC1CCOC(=O)O1 < C=CC(C)OC(=O)O < C/C=C/COC(=O)O < CC(=O)CCOC=O ≈ C/C=C\COC(=O)O ≈ C=CCCOC(=O)O < CC(CC=O)OC=O
0.0, 3.2, 4.0, 5.4, 5.4, 5.4, 9.4

---

NCC(N)(C=O)CN < N=CC(O)(CN)CN < N=C(CN)C(O)CN < NCC1(CN)NC1O
0.0, 1.4, 2.8, 14.2

---

C[C@H]1CC[C@@H](CF)C1 < C[C@H]1CCC[C@@H]1CF < C=CC(CF)CCC
0.0, 0.1, 17.2